[R]CC#[O+] ([1,2] hydrogen shift): calculated barriers against R (gas phase, electronic energies; lowest routes found; machine-learned potential)

R = 2-thienyl: [O+]#CCc1cccs1 → O=C/C=C1\C=CC=[S+]1

R,barrier / kcal/mol,reaction energy / kcal/mol
2-thienyl,40.6 ± 0.6,+6.4 ± 0.6
amino,35.2 ± 0.3,-7.7 ± 0.3
mercapto,46.7 ± 0.3,+16.3 ± 0.3
hydroxy,42.5 ± 0.2,+12.9 ± 0.2
2-furyl,41.7 ± 0.3,+5.4 ± 0.3